[R]CN=C=N with methyl vinyl ether (addition): calculated barriers for 7 substituents R (gas phase, no zero-point energy; relative to separate molecules; lowest routes found; machine-learned potential, ±0.7 kcal/mol)

R = 4-pyridyl: C=COC.N=C=NCc1ccncc1 → COC(C)N(C#N)Cc1ccncc1

| R | barrier relative to R = H (kcal/mol) | reaction energy (kcal/mol) |
|---|---|---|
| 4-pyridyl | 0.8 | -26.5 |
| methoxycarbonyl | 2.2 | -24.8 |
| chloro | -4.1 | -26.9 |
| H | 0.0 | -26.7 |
| bromo | -4.2 | -27.0 |
| methylthio | -2.3 | -26.2 |
| difluoromethyl | -0.7 | -24.9 |
(R = H: 27.0 kcal/mol)